Computed reactant, transition state and product (gas phase, electronic energies; machine-learned potential, ±1.9 kJ/mol)

O=NCC#CP → Pc1ccno1

10
reactant, positions in Å
O -1.250 2.035 0.342
N -0.159 2.401 0.676
C 0.922 1.349 0.558
C 0.488 0.055 0.072
C 0.065 -1.007 -0.327
P -0.352 -2.597 -0.979
H 1.674 1.805 -0.086
H 1.353 1.289 1.558
H -1.509 -2.191 -1.675
H -1.071 -3.057 0.143

10
transition state, 168 kJ/mol above the reactant
O -0.781 0.438 0.614
N 0.061 0.964 1.474
C 1.317 0.511 1.026
C 1.229 -0.460 -0.098
C -0.142 -0.385 -0.308
P -1.178 -1.295 -1.491
H 2.118 0.585 1.748
H 1.533 1.230 0.176
H -1.572 -0.175 -2.258
H -2.353 -1.271 -0.707

10
product, -242 kJ/mol relative to the reactant
O -0.878 0.281 0.837
N 0.029 0.650 1.824
C 1.212 0.486 1.295
C 1.135 0.011 -0.040
C -0.200 -0.097 -0.270
P -1.090 -0.634 -1.757
H 2.082 0.714 1.887
H 1.934 -0.217 -0.721
H -2.002 0.443 -1.783
H -1.988 -1.497 -1.095

Changing bonds at start, saddle and product (Å; atoms numbered as listed): C3-H8 1.09, 1.13, 2.25; O1-C5 3.38, 1.39, 1.35; C4-H8 2.12, 1.74, 1.07